Calculated relative energies of isomers, kJ/mol (electronic energies, gas phase; best shapes found; machine-learned potential)

CC/C=C(/C=O)CCl  0
CC/C=C(\C=O)CCl  9 ± 2
C=C(C)C(C=O)CCl  17 ± 2
C/C=C/C(C=O)CCl  20 ± 2
O=CCC/C=C\CCl  22 ± 2
C=CCC(C=O)CCl  26 ± 2
O=CCC(Cl)C1CC1  45 ± 2
O=CC(CCl)C1CC1  50 ± 2
ClC[C@H]1[CH-][OH+][C@@H]2C[C@@H]21  378 ± 2

C=CC1(C(=C)CC)COC1=C  0
C#C[C@]1(C=C)COC[C@@H]1CC  1 ± 2
C#CC(C=C)(CO)C(=C)CC  43 ± 2
C#C[C@]1(C=C)CO[C@@]1(C)CC  52 ± 2
C#C[C@]1(C(=C)CC)CO[C@@H]1C  58 ± 2

CN1CCCCC(C=O)C1  0
CN(C)CC1=COCCC1  37 ± 3
CN(C)C[C@H]1C=CC[C@H]1O  37 ± 3
CC1CC(CN(C)C)=CO1  40 ± 3
C=CCC(C=O)CN(C)C  73 ± 3
C[C@H]1C[C@@H](C=O)[C@H]1N(C)C  75 ± 3

CC1C=CN=C(CCCl)S1  0
CC1=CC=NC(CCCl)S1  6 ± 3
CC1(CCCl)C=CN=CS1  19 ± 3
C[C@]12C[C@H]1N=C(CCCl)S2  25 ± 3
CC(=S)/C=C\N=C\CCCl  84 ± 3

COC(=O)Cc1ccoc1  0
C#CC(C=O)CC(=O)OC  133 ± 2
C#C/C(=C\O)CC(=O)OC  143 ± 2
C#CC1=COC(O)(OC)C1  186 ± 2
C#C[C@H]1C=C(OC)O[C@H]1O  221 ± 2
C#CC(C=O)/C=C(/O)OC  258 ± 2
COC(=O)CC1=C=COC1  273 ± 2
COC1CC(C=O)=C=CO1  291 ± 2
COC1(O)C=C=C(C=O)C1  351 ± 2

CC1=C(CBr)CCCC1=O  0
CC1=C(O)CCC=C1CBr  50 ± 3
C=CC/C(CBr)=C(/C)C=O  125 ± 3
C=C/C(CBr)=C(/C)C(=C)O  145 ± 3

COc1ccc(CCC=O)cc1  0
COC1=C[C@H]2C(=CC[C@@H]2O)C=C1  85 ± 2
COC1=C[C@H]2C3=C[C@@H]1O[C@@H]2CC3  198 ± 2

COC1CCC(=O)O1  0
COC(=O)CCC=O  15 ± 1
COC(=O)C/C=C/O  57 ± 1
COC(=O)C/C=C\O  58 ± 1
COC1(O)CC=CO1  90 ± 1
COC1=CCC(O)O1  107 ± 1
CO/C(O)=C/CC=O  124 ± 1
CO/C(O)=C\CC=O  137 ± 1

O=CC(CCCl)c1cccs1  0
O=C[C@H]1C[C@H](Cl)[C@@]12C=CCS2  98 ± 3
ClCCC1=C2SC=CC2OC1  103 ± 3
C=C=CC(=S)C(C=O)CCCl  196 ± 3

C[C@H]1CCCC[C@H]1C=O  0
CC(C)C1=COCCC1  59 ± 2
C=CCC(C=O)C(C)C  89 ± 2
C=CC/C(=C/O)C(C)C  119 ± 2
C=CCO/C=C/C(C)C  158 ± 2